Computed activation energies (gas phase, no zero-point energy; machine-learned potential)

C=C(C)[C:1](C)(C(C)=[S:4])[CH2:2][NH2:3]>>C=C(C)/[C:1](C)=C(/C)[SH:4].[CH2:2]=[NH:3]
broken C1–C2, N3–H5; formed S4–H5
Ea = 40 ± 1 kcal/mol

CC(CN)(C([CH3:3])=[S:4])[C:2](C)=[CH2:1]>>CC1(CN)C(=[CH2:3])[S:4][C:2]1(C)[CH3:1]
broken C3–H5; formed C1–H5, C2–S4
Ea = 58 ± 2 kcal/mol

C=C(C)[C:1](C)(C(C)=S)[CH2:2][NH2:3]>>C=C(C)[CH:1](C)C(C)=S.[CH2:2]=[NH:3]
broken C1–C2, N3–H4; formed C1–H4
Ea = 99 ± 1 kcal/mol